Computed reactions and their energies (gas phase, electronic energies; reactants and products apart; closed-shell steps only; ±0.6 kcal/mol)

Reactant: C=C[C@]1(F)N[C@H]1Cl
Product: C=C[C-](F)/[NH+]=C/Cl
Reaction energy: +19.3 kcal/mol

Reactant: C=C[C@]1(F)N[C@H]1Cl
Product: C=CC(F)(Cl)C=N
Reaction energy: -13.6 kcal/mol

Reactant: C=C[C@]1(F)N[C@H]1Cl
Product: FC1=CCNC1Cl
Reaction energy: -24.2 kcal/mol

Reactant: C=C[C@]1(F)N[C@H]1Cl
Product: C=CC1(F)C=N1.Cl
Reaction energy: +19.9 kcal/mol

Reactant: C=C[C@]1(F)N[C@H]1Cl
Product: C=CC1=NC1Cl.F
Reaction energy: +12.7 kcal/mol

Reactant: C=C[C@]1(F)N[C@H]1Cl
Product: C/C=C(/F)C(=N)Cl
Reaction energy: -20.2 kcal/mol

Reactant: C=C[C@]1(F)N[C@H]1Cl
Product: C/C=C(F)\N=C\Cl
Reaction energy: -19.1 kcal/mol


Reactant: CCC(CBr)OC=C(C)C
Product: C/C=C/CBr.CC(C)C=O
Reaction energy: +8.8 kcal/mol

Reactant: CCC(CBr)OC=C(C)C
Product: C/C=C\CBr.CC(C)C=O
Reaction energy: +10.0 kcal/mol

Reactant: CCC(CBr)OC=C(C)C
Product: CC(C)C=O.CC/C=C\Br
Reaction energy: +11.1 kcal/mol

Reactant: CCC(CBr)OC=C(C)C
Product: CC(C)[C@H]1CC[C@@H](CBr)O1
Reaction energy: -16.4 kcal/mol

Reactant: CCC(CBr)OC=C(C)C
Product: CC(C)[C@H]1CC[C@H](CBr)O1
Reaction energy: -15.9 kcal/mol


Reactant: C/C(N)=N/O.CN(C)CC=O
Product: C=C(N)N(O)C(O)CN(C)C
Reaction energy: +4.8 kcal/mol

Reactant: C/C(N)=N/O.CN(C)CC=O
Product: CN(C)C[C@H](O)[C@](C)(N)N=O
Reaction energy: +6.8 kcal/mol

Reactant: C/C(N)=N/O.CN(C)CC=O
Product: CN(C)CCOC(C)(N)N=O
Reaction energy: +16.1 kcal/mol

Reactant: C/C(N)=N/O.CN(C)CC=O
Product: CN(CC=O)CC(C)(N)NO
Reaction energy: -0.3 kcal/mol


Reactant: C=C/C=C(\C)C(C)S
Product: C=C(/C=C\C)C(C)S
Reaction energy: +3.2 kcal/mol

Reactant: C=C/C=C(\C)C(C)S
Product: C[C@H](S)[C@]1(C)C=CC1
Reaction energy: +11.0 kcal/mol

Reactant: C=C/C=C(\C)C(C)S
Product: C/C=C/[C@]1(C)S[C@@H]1C
Reaction energy: -4.1 kcal/mol

Reactant: C=C/C=C(\C)C(C)S
Product: C=CC[C@]1(C)S[C@@H]1C
Reaction energy: -1.3 kcal/mol

Reactant: C=C/C=C(\C)C(C)S
Product: C/C=C/C(C)=C(\C)S
Reaction energy: -3.4 kcal/mol


Reactant: CC(=C=N)/N=N/C(=O)F
Product: C/C(C#N)=N/NC(=O)F
Reaction energy: -36.8 kcal/mol

Reactant: CC(=C=N)/N=N/C(=O)F
Product: C/C(C#N)=[NH+]\N=C(/[O-])F
Reaction energy: -26.1 kcal/mol

Reactant: CC(=C=N)/N=N/C(=O)F
Product: CC1(/N=N/C(=O)F)C=N1
Reaction energy: +17.9 kcal/mol


Reactant: C=N[C@]1(C)NC[C@H](OC)S1
Product: C/N=C(/C)SC(C=N)OC
Reaction energy: +8.4 kcal/mol

Reactant: C=N[C@]1(C)NC[C@H](OC)S1
Product: C=N.COC1CN=C(C)S1
Reaction energy: +7.4 kcal/mol

Reactant: C=N[C@]1(C)NC[C@H](OC)S1
Product: C=NC1(C)NC=CS1.CO
Reaction energy: +13.1 kcal/mol

Reactant: C=N[C@]1(C)NC[C@H](OC)S1
Product: C=NC(C)(NCC=O)SC
Reaction energy: +3.4 kcal/mol

Reactant: C=N[C@]1(C)NC[C@H](OC)S1
Product: C=NC(C)(N=C)SCOC
Reaction energy: +21.4 kcal/mol


Reactant: CS[SiH2]C1=CCOC1
Product: C=C(CC=O)[SiH2]SC
Reaction energy: -0.2 kcal/mol


Reactant: NCC1=NC=CC1=O
Product: [NH2+]=CC1N=CC=C1[O-]
Reaction energy: +13.5 kcal/mol

Reactant: NCC1=NC=CC1=O
Product: O=C1CC=NC12CN2
Reaction energy: +5.4 kcal/mol

Reactant: NCC1=NC=CC1=O
Product: C=C1N=CC(N)C1=O
Reaction energy: -4.7 kcal/mol